Computed reactions and their energies (electronic energies, gas phase; reactants and products apart; closed-shell steps only)

C=N[C@H](C)[C@](N)(S)NC

| product | reaction energy (kJ/mol) | kind |
|---|---|---|
| C=N[C@H](C)[C@](N)([S-])[NH2+]C | 39 ± 3 | [1,3] hydrogen shift |
| C=N[C@H](C)[C@]([NH3+])([S-])NC | 64 ± 3 | [1,3] hydrogen shift |

CC(C)=C1OO1.CNC#COC

| product | reaction energy (kJ/mol) | kind |
|---|---|---|
| CN=C=C(OC)C1(C(C)C)OO1 | -227 ± 4 | addition |
| CN=C=C(OC)C(C)(C)C1OO1 | -222 ± 4 | addition |

Cc1cnc[nH]1.NCC#C[SiH3]

| product | reaction energy (kJ/mol) | kind |
|---|---|---|
| CC1(C([SiH3])=C=CN)CN=CN1 | -2 ± 3 | addition |
| CC1=NC=NC1/C(=C/[SiH3])CN | -66 ± 3 | addition |
| CC1=NC=NC1/C([SiH3])=C/CN | -61 ± 3 | addition |
| Cc1cncn1/C(=C/[SiH3])CN | -108 ± 3 | addition |

COC1(/N=N/C=C\N)CC1

| product | reaction energy (kJ/mol) | kind |
|---|---|---|
| COC1(N/N=C\C=N)CC1 | -2 ± 3 | [1,5] hydrogen shift |

CN[C@]1(C)CN(C)[Si@@H](C)C1

| product | reaction energy (kJ/mol) | kind |
|---|---|---|
| C[NH2+][C@]1(C)[CH-]N(C)[Si@@H](C)C1 | 301 ± 3 | [1,3] hydrogen shift |
| C=NCC(C)(C[SiH2]C)NC | 142 ± 3 |  |
| C=C(CN(C)[SiH](C)C)NC | 29 ± 3 |  |
| C/N=C(/C)CN(C)[SiH](C)C | 34 ± 3 |  |
| C/N=C(/C)C[SiH](C)N(C)C | 32 ± 3 |  |
| C.C/N=C1/CN(C)[SiH](C)C1 | 52 ± 3 | loss of methane |

CC12CN=C1C(=O)O2

| product | reaction energy (kJ/mol) | kind |
|---|---|---|
| C[C@]12CN1[C@]21OC1=O | 21 ± 2 |  |
| C=NC1=C(C)OC1=O | -122 ± 2 | ring opening |

N#COC(=O)OC1(Br)CO1

| product | reaction energy (kJ/mol) | kind |
|---|---|---|
| N#COC(=O)OCC(=O)Br | -137 ± 3 |  |
| N#COC(=O)Br.O=C1CO1 | 54 ± 3 |  |
| N#COC(=O)OC(Br)C=O | -78 ± 3 |  |

CC[C@](C)(N)CC[C@H](C)S

| product | reaction energy (kJ/mol) | kind |
|---|---|---|
| C/C=C(\C)CCC(C)S.N | 66 ± 3 | loss of ammonia |
| CC=S.CCC(C)(N)CC | 95 ± 3 |  |
| C.CCC(C)(N)CCC=S | 87 ± 3 | loss of methane |
| CCC(C)(N)CCCCS | 12 ± 3 |  |
| CCC(C)=N.CCC(C)S | 63 ± 3 |  |

CC1CCC(=C=S)P1C

| product | reaction energy (kJ/mol) | kind |
|---|---|---|
| C=CCCC(=C=S)PC | 101 ± 3 |  |
| CC(=S)C1=PC(C)CC1 | -18 ± 3 | [1,3] shift of a group |
| C=PC(C)CCC=C=S | 126 ± 3 |  |

C=C[C@H]1C[C@H](CO)O1

| product | reaction energy (kJ/mol) | kind |
|---|---|---|
| C=CC=O.C=CCO | 33 ± 1 | retro-[2+2] cycloaddition |
| C=CC(O)C/C=C/O | -33 ± 1 |  |

C=C=NP1CC1.CNC=C(O)O

| product | reaction energy (kJ/mol) | kind |
|---|---|---|
| C=C(NP1CC1)C(NC)C(=O)O | -211 ± 4 | addition |
| C#CN(C(NC)C(O)O)P1CC1 | 9 ± 4 | addition |

C#CCOC(C)C/N=C\C

| product | reaction energy (kJ/mol) | kind |
|---|---|---|
| C/C=N\CC(C)=O.C=C=C | -9 ± 3 |  |